[1,3] shift of a group: 10 computed examples (gas phase, no zero-point energy; closed-shell steps only)

(reaction energy, barrier; kcal/mol)
OC1CCC([SiH3])=N1 | OC1([SiH3])CCC=N1 | 4.0 ± 0.5 | 67.7 ± 0.5
CCOC#CON=O | CCOC(=C=O)N=O | -45.6 ± 0.6 | 5.6 ± 2.1
CC#CCSCCCl | C=C=C(C)SCCCl | -1.5 ± 0.6 | 55.6 ± 0.7
C=N[C@@H](O)O[C@@H](C)CC | CCC(C)OC/N=C\O | -6.9 ± 0.6 | 63.8 ± 0.6
CCC1=CC1[N+](=O)[O-] | CCc1cc[n+]([O-])o1 | -35.9 ± 0.6 | 52.9 ± 2.1
O=CC1=CC1F | O=CC1(F)C=C1 | -2.4 ± 0.4 | 46.1 ± 0.4
CO/C(=N/C=N)C(O)Cl | CN(C=N)C(=O)C(O)Cl | -19.7 ± 0.6 | 53.5 ± 0.6
O=CC1C=C1 | c1ccoc1 | -48.6 ± 0.2 | 39.2 ± 2.0
COC1=CC1 | CC1CC1=O | -33.3 ± 0.2 | 80.9 ± 0.6
CC1(C)SC(F)=C1CS | C=C1C(C)(C)SC1(F)S | -1.4 ± 0.6 | 55.2 ± 2.1